Calculated reaction energies (gas phase, electronic energies; products apart; ±0.8 kcal/mol)

Reactions of CC(=S)C(=S)[C@@](C)(O)[C@H](C)S
→ C/C(S)=C1/SS[C@@H](C)[C@]1(C)O: ΔE = -17 kcal/mol
→ CC(=S)[C@]1(S)S[C@@H](C)[C@]1(C)O: ΔE = -3 kcal/mol
→ CC(=O)C(C)S.CC(S)=C=S: ΔE = +20 kcal/mol
→ C[C@H](S)[C@]1(C)OS[C@H](C)C1=S: ΔE = +1 kcal/mol
→ C=CC(C)(O)C(=S)C(C)=S.S: ΔE = +23 kcal/mol